[3,3] sigmatropic shift: 6 computed examples (gas phase, no zero-point energy; closed-shell steps only; from a machine-learned potential)

reaction energy, barrier in kJ/mol
C#CP(N)C(C)(N)N=S>>C/C(N)=N/SC=C=PN  -117 ± 9  12 ± 9
C=C[C@@]1(C)C(=C)[C@@H]1SC>>CS/C=C1\CCC=C1C  -181 ± 3  113 ± 9
C#CCC(C=S)OC>>C=C=CS/C=C/OC  -7 ± 2  116 ± 2
CC1(OC#CCl)OCC1=O>>CC1=C(OC(Cl)=C=O)CO1  -1 ± 3  132 ± 3
C=C1C(C)P1C(C)=N>>C/C=C1\CNC(C)=P1  -108 ± 2  180 ± 9
C=CC(=C)C(C)/N=C/C>>C=C=CCC(C)/N=C/C  55 ± 3  233 ± 3